Ring closure (ring of 6): 6 computed examples (gas phase, electronic energies; closed-shell steps only)

(reaction energy, barrier; kJ/mol)
N=C(F)/N=N\C(=O)F | FC1=NN=C(F)ON1 | 147 ± 2 | 247 ± 9
CC=C=C=C(S)/N=C/C | C[C@H]1C#CC(S)=N[C@@H]1C | 52 ± 3 | 138 ± 3
C=C(O)/C(Br)=C(\C#CCl)SC | CSC1=C=C(Cl)CC(O)=C1Br | -45 ± 3 | 113 ± 3
CCC#C/C(C)=C(/C)C(=N)F | CCC1=C=C(C)C(C)=C(F)N1 | 27 ± 3 | 111 ± 3
NC#CC1=C(C#CO)CC1 | NC1=C=C2CCC2=C=C1O | 9 ± 9 | 104 ± 3
C=CCCC(=N)[O-] | O=C1CC[CH-]CN1 | 109 ± 2 | 123 ± 2